Isomers, calculated energies in eV (electronic energies, gas phase; best shapes found; machine-learned potential, ±0.02 eV)

CNC(=N)CS  0.00
C/C(=C/S)NN  1.19
CC1(CS)NN1  1.46

---

C[SiH]1CNCN/C1=C/F  0.00
C=NC[SiH](C)C(=N)CF  0.24
C=NC[SiH](C)/C(N)=C\F  0.26
C=N/C(=C/F)[SiH](C)CN  0.48

---

Nc1ccc(C(F)Cl)cc1  0.00
N=C1C=CC(C(F)Cl)C=C1  1.15
N=C1C=CC(C(F)Cl)=CC1  1.18
NC1=CC/C(=C(/F)Cl)C=C1  1.37
F[C@@H](Cl)C1=C[C@@H]2N[C@@H]2C=C1  1.91

---

C=C1C(=C=COCC)C1(C)C  0.00
CCOC(C)=C=C1C(C)=C1C  0.00
CCOC#CC1=C(C)C1(C)C  0.34

---

O=C(O)CC(F)Cl  0.00
O=C(O)C(F)CCl  0.23
OC(O)=CC(F)Cl  1.04

---

C=C(C)/C(Br)=N/CC  0.00
C/C=N/C(Br)=C(C)C  0.01
C/C=N/C(C)=C(/C)Br  0.17
CC1N=C(Br)C1(C)C  0.25
C=C(C)/C(Br)=N\CC  0.32
C=CNC(Br)=C(C)C  0.41
C/C=N/[C@@]1(Br)C[C@@H]1C  0.50